Isomers, calculated energies in kcal/mol (electronic energies, gas phase; best shapes found; from a machine-learned potential)

C=C1CCOC1=S < C#CC(=O)SCC < C#CC(=S)OCC < CCOC=C=C=S < C1COC2=C(C1)S2
0.0, 22.4 ± 0.5, 33.3 ± 0.5, 33.5 ± 0.5, 55.6 ± 0.5

CC(N)C#CCl < CC1N/C1=C/Cl < CC1[C-]=C(Cl)[NH2+]1
0.0, 0.5 ± 0.4, 47.2 ± 0.4

C=C1NC(N)C1(C)C < C#CC(C)(C)C(N)N < CC1(C)C=C1C(N)N
0.0, 12.3 ± 0.6, 31.4 ± 0.6

CC(=O)/C=C\O < O=CC/C=C\O < O=C/C=C\CO < CO/C=C/C=O < CO/C=C\C=O < O/C=C\C1CO1 < OC=C=CCO
0.0, 16.5 ± 0.2, 21.8 ± 0.3, 22.7 ± 0.2, 26.8 ± 0.2, 36.8 ± 0.2, 44.5 ± 0.2